Easiest reactions found, calculated (gas phase, no zero-point energy; relative to separate molecules; ±0.03 eV)

**F.O=Cc1ccccn1**
* OC(F)c1ccccn1, activation energy 1.53 eV   ΔE -0.44 eV  (addition)
* O/C=C1/N=CC=CC1F, activation energy 1.58 eV   ΔE 1.05 eV  (addition)
* O=CC1=CC=CC(F)N1, activation energy 1.58 eV   ΔE 0.25 eV  (addition)
* O=CC1=CC(F)CC=N1, activation energy 2.76 eV   ΔE 0.90 eV  (addition)
* O=C[C@@H]1N=CC=C[C@H]1F, activation energy 2.90 eV   ΔE 1.08 eV  (addition)
* O=CC1=CCC(F)C=N1, activation energy 2.95 eV   ΔE 0.98 eV  (addition)
* O=CC1=CC(F)C=CN1, activation energy 3.15 eV   ΔE 0.41 eV  (addition)
* O=C[C@@H]1C=C[C@@H](F)C=N1, activation energy 3.16 eV   ΔE 1.19 eV  (addition)